Calculated reaction energies (gas phase, electronic energies; products apart; machine-learned potential, ±0.8 kcal/mol)

C=C[C@]1(O)SC[SiH2]C(=C)[C@H]1C
  C=CC(=O)SC[SiH2]/C(C)=C/C   ΔE = -5 kcal/mol
  C=CC(=O)C(C)C(=C)[SiH2]CS   ΔE = 6 kcal/mol
  C[C@@H]1[C@@]23CC[C@H]2[C@]1(O)SC[SiH2]3   ΔE = 11 kcal/mol
  C=C1[C@@H](C)[C@@]2(O)SC[Si@@H]1[C@@H]2C   ΔE = -20 kcal/mol
  C[C@H]1CC2=[SiH]CS[C@]1(O)[C@@H]2C   ΔE = 28 kcal/mol
  C=C=C(O)SC[SiH2]/C(C)=C\C   ΔE = 33 kcal/mol
  C=C=C1SC[SiH2]C(=C)C1C.O   ΔE = 24 kcal/mol  (loss of water)
  C=CC(=O)SC[SiH2]C(=C)CC   ΔE = -2 kcal/mol